Calculated reactions, lowest barriers found (gas phase, no zero-point energy; machine-learned potential, ±0.3 kcal/mol)

SC1=CCO1
1. C=CC(=O)S; barrier 23.7 kcal/mol, ΔE = -34.2 kcal/mol  (ring opening)
2. OCC=C=S; barrier 48.0 kcal/mol, ΔE = -12.6 kcal/mol
3. S=C1CCO1; barrier 49.6 kcal/mol, ΔE = -21.8 kcal/mol